Computed barriers and reaction energies (gas phase, electronic energies; reactants and products apart)

reactant: C1CN1C[SiH3:1].C[C:2](P)=[NH:3]
product: C[CH:2](P)[NH:3][SiH2:1]CN1CC1
bonds: broken Si1-H4; formed Si1-N3, H4-C2
barrier: 42.6 ± 0.7 kcal/mol
reaction energy: -37.1 ± 0.6 kcal/mol

reactant: C1CN1[CH2:2][SiH3:1].CC(P)=[NH:3]
product: C/C(P)=[N:3]/[SiH3:1].C1CN1[CH3:2]
bonds: broken Si1-C2, N3-H4; formed Si1-N3, C2-H4
barrier: 47.1 ± 0.6 kcal/mol
reaction energy: -11.2 ± 0.6 kcal/mol

reactant: CC(P)=[NH:3].[SiH3]C[N:1]1C[CH2:2]1
product: C/C(P)=[N:3]/[CH2:2]C[NH:1]C[SiH3]
bonds: broken N1-C2, N3-H4; formed N1-H4, C2-N3
barrier: 62.0 ± 2.1 kcal/mol
reaction energy: -29.6 ± 0.6 kcal/mol

---

reactant: CCC([O:3]/[N:2]=[CH:1]/C)=[S:4]
product: CCC(=[O:3])[SH:4].C[C:1]#[N:2]
bonds: broken C1-H5, N2-O3; formed S4-H5
barrier: 26.3 ± 0.6 kcal/mol
reaction energy: -38.3 ± 0.6 kcal/mol

reactant: C/C=[N:1]/[O:2]C(CC)=[S:3]
product: C/C=[N:1]/[S:3]C(CC)=[O:2]
bonds: broken N1-O2; formed N1-S3
barrier: 32.6 ± 2.1 kcal/mol
reaction energy: -32.6 ± 0.6 kcal/mol

reactant: C/[CH:1]=[N:2]/OC(=[S:3])[CH2:4]C
product: C[CH:1]1[NH:2]O/C(=[CH:4]\C)[S:3]1
bonds: broken C4-H5; formed C1-S3, N2-H5
barrier: 59.8 ± 0.6 kcal/mol
reaction energy: 3.1 ± 0.6 kcal/mol

reactant: CCC(=S)O/[N:2]=C/[CH3:1]
product: CCC(=S)O[NH:2]C=[CH2:1]
bonds: broken C1-H3; formed N2-H3
barrier: 68.5 ± 0.6 kcal/mol
reaction energy: 9.2 ± 0.6 kcal/mol

---

reactant: CC(=[S:1])[C:2](C)(O)[NH:3][PH2:4]
product: C/C([SH:1])=[C:2](\C)O.[NH:3]=[PH:4]
bonds: broken C2-N3, P4-H5; formed S1-H5
barrier: 36.9 ± 0.6 kcal/mol
reaction energy: 25.9 ± 0.6 kcal/mol

reactant: CC(=S)[C:1](C)([OH:2])[NH:3]P
product: CC(=S)[C:1](C)=[O:2].P[NH2:3]
bonds: broken C1-N3, O2-H4; formed N3-H4
barrier: 42.7 ± 0.6 kcal/mol
reaction energy: 12.3 ± 0.6 kcal/mol

reactant: CC(NP)([C:1](C)=[S:2])[OH:3]
product: C[C@]1(NP)[C@@:1](C)([SH:2])[O:3]1
bonds: broken O3-H4; formed C1-O3, S2-H4
barrier: 54.0 ± 0.6 kcal/mol
reaction energy: 15.4 ± 0.6 kcal/mol

reactant: CC(=S)[C:1](C)([OH:2])[NH:3]P
product: CC(=S)/[C:1](C)=[N:3]\P.[OH2:2]
bonds: broken C1-O2, N3-H4; formed O2-H4
barrier: 57.1 ± 0.6 kcal/mol
reaction energy: 16.0 ± 0.6 kcal/mol

reactant: C[C:1](=[S:2])[C:3](C)(O)[NH:4]P
product: C/[C:3](O)=[N:4]\P.C[C:1][SH:2]
bonds: broken C1-C3, N4-H5; formed S2-H5
barrier: 63.3 ± 0.6 kcal/mol
reaction energy: 62.9 ± 0.6 kcal/mol

reactant: CC(O)(NP)C([CH3:1])=[S:2]
product: CC(O)(NP)C(=[CH2:1])[SH:2]
bonds: broken C1-H3; formed S2-H3
barrier: 65.4 ± 0.6 kcal/mol
reaction energy: 8.4 ± 0.6 kcal/mol